Lowest calculated barriers found (gas phase, electronic energies; reactants and products apart; closed-shell steps only; machine-learned potential, ±0.6 kcal/mol)

**CN(C)c1ccc(C(C)(C)C)s1**
1. CN(C)C=C=CC(=S)C(C)(C)C; reaction energy 46 kcal/mol, Ea = 100 kcal/mol

**C=C([SiH3])N(O)C[SiH3]**
1. C=NC(=C)[SiH3].O[SiH3]; reaction energy -43 kcal/mol, Ea = 33 kcal/mol
2. C=C([SiH3])/N=C/[SiH3].O; reaction energy -22 kcal/mol, Ea = 55 kcal/mol
3. C/C([SiH3])=N\O.C=[SiH2]; reaction energy 23 kcal/mol, Ea = 57 kcal/mol
4. C=C([SiH3])/N=C\[SiH3].O; reaction energy -21 kcal/mol, Ea = 58 kcal/mol

**C[C@@]1([SiH3])C[C@H](CN)O1**
1. C[C@H]1C[C@H](CN)O[SiH2]1; reaction energy -54 kcal/mol, Ea = 45 kcal/mol
2. C=C([SiH3])CC(O)CN; reaction energy -11 kcal/mol, Ea = 57 kcal/mol
3. C=N.CC1([SiH3])CCO1; reaction energy 27 kcal/mol, Ea = 104 kcal/mol

**N/C=C\C1=NSC1=O**
1. N=C/C=C1\NSC1=O; reaction energy 8 kcal/mol, Ea = 16 kcal/mol
2. N/C=C\[C]N=S.[C-]#[O+]; reaction energy 12 kcal/mol, Ea = 31 kcal/mol

**O=C(O)C12[CH-][S+]1O2.O=C1C2CN12**
1. O=C(O)[C@@]12OS[C@@H]1OC1=NC[C@H]12; reaction energy -30 kcal/mol, Ea = 14 kcal/mol

**C[Si](C)(C)c1cccs1**
1. C[Si](C)(C)C1=CC[C]S1; reaction energy 59 kcal/mol, Ea = 69 kcal/mol
2. C[Si]1(C)CC12C=CCS2; reaction energy 45 kcal/mol, Ea = 85 kcal/mol
3. C=[Si](C)C.c1ccsc1; reaction energy 58 kcal/mol, Ea = 89 kcal/mol
4. C.C=[Si](C)c1cccs1; reaction energy 52 kcal/mol, Ea = 93 kcal/mol
5. CC1=CC=CS[Si]1(C)C; reaction energy 4 kcal/mol, Ea = 96 kcal/mol
6. C[Si]1(C)C[C@@H]2C=C[C@H]1S2; reaction energy 19 kcal/mol, Ea = 139 kcal/mol